Easiest calculated reactions found for [SiH3]CBr, by partner (gas phase, electronic energies; reactants and products apart; closed-shell steps only; machine-learned potential)

| partner | products | barrier (kcal/mol) | reaction energy (kcal/mol) |
|---|---|---|---|
| methylborane | B.C[SiH2]CBr | 12.7 ± 0.3 | +1.2 ± 0.3 |
| nitrone | CN(C)O[SiH2]CBr | 14.0 ± 0.5 | -52.3 ± 0.5 |
| methylenetrimethylphosphorane | CP(C)(C)(C)C([SiH3])Br | 17.7 ± 0.6 | -2.1 ± 0.6 |
| boron trifluoride | FBF.F[SiH2]CBr | 24.5 ± 0.5 | -1.0 ± 0.5 |
| 1,3-butadiene | C/C=C\C[SiH2]CBr | 30.9 ± 0.5 | -31.1 ± 0.5 |
| hydrogen chloride | Cl[SiH2]CBr.[H][H] | 34.4 ± 0.3 | -20.2 ± 0.3 |
| hydrogen peroxide | OO[SiH2]CBr.[H][H] | 36.9 ± 0.4 | -16.7 ± 0.3 |
| water | O[SiH2]CBr.[H][H] | 38.2 ± 0.3 | -18.0 ± 0.3 |
| pyrrole | BrC[SiH2]C1C=CCN1 | 38.6 ± 0.6 | +1.1 ± 0.6 |
| hydrazine | CBr.NN[SiH3] | 41.3 ± 0.3 | -11.5 ± 0.3 |
| methanethiol | CS[SiH2]CBr.[H][H] | 46.1 ± 0.4 | -10.6 ± 0.3 |
| formonitrile oxide | [CH]N(CBr)O[SiH3] | 56.0 ± 0.7 | -8.7 ± 0.4 |